[1,5] shift of a group, calculated (gas phase, no zero-point energy; closed-shell steps only; machine-learned potential)

(reaction energy, barrier; eV)
C=C(CC)C(O)=C=C(C)NC → CCC(CC)=C(O)C#CNC: 0.30 ± 0.03, 3.52 ± 0.03
C=C=NC1=N[C@H](O)[C@@H](C)C1 → C=C(O)/N=C1/CC(C)C=N1: -0.65 ± 0.03, 3.25 ± 0.03
C=N[C@]12C(O)=CC=C1[C@@H]2Cl → C=N[C@]1(O)C=CC2=C1[C@H]2Cl: 0.79 ± 0.03, 2.68 ± 0.03
CC(=C=O)N=C=CO → C#C/N=C(/C)C(=O)O: -0.92 ± 0.02, 2.09 ± 0.03
CS/C(CCl)=C(\C)C#N → C=C(SC)C(C)=C=NCl: 2.18 ± 0.03, 2.84 ± 0.09
C=C(SC)/C(O)=C1/CS1 → C=C1SCC(SC)=C1O: -1.41 ± 0.03, 0.99 ± 0.09
NPC[NH2+]S/N=C/[S-] → NPCS/C=N/SN: -1.23 ± 0.03, 2.23 ± 0.03
N/C=C1/CSC(S)=C1Cl → NC1C/C1=C(/Cl)C(=S)S: 1.50 ± 0.03, 2.11 ± 0.03
Cc1cc(C)n(CO)c1 → CC1=CC(C)=NC1CO: 0.25 ± 0.03, 2.52 ± 0.03
S=C(Cl)C1=NC=C=C1Cl → S=C=C1N=CC(Cl)=C1Cl: -2.96 ± 0.09, 2.34 ± 0.10
S=C(Cl)C1=NC=C=C1Cl → S=C(Cl)C1=C=C(Cl)C=N1: -0.20 ± 0.09, 1.98 ± 0.09
C=C1N=NSSC1C → CC1SC/C1=N\N=S: 0.99 ± 0.02, 2.90 ± 0.09